Loss of hydrogen sulfide: 6 computed examples (electronic energies, gas phase; closed-shell steps only)

barrier in eV
CC(S)C#CS>>CC=C=C=S.S  1.92 ± 0.02
CNC(C)(C)N(O)S>>CNC(C)(C)N=O.S  2.14 ± 0.09
COC(=N)CCC(O)S>>COC(=N)CCC=O.S  2.21 ± 0.03
CC(C)(N)C(O)C(=N)S>>CC1(C)NC(=N)C1O.S  2.25 ± 0.03
CC[C@H](C)C[C@@](O)(S)Br>>CCC(C)/C=C(\O)Br.S  2.75 ± 0.03
CCC(P)C(=S)S>>CCC1PC1=S.S  2.79 ± 0.02